Loss of hydrogen: 12 computed examples (gas phase, electronic energies; products apart, ions in contact; closed-shell steps only)

(barrier, reaction energy; kcal/mol)
CC(C#N)=C1CC1>>C=C(C#N)C1=CC1.[H][H]  84.2 ± 0.5  +51.2 ± 0.5
O=C(F)C(S)CO>>O=CC(S)C(=O)F.[H][H]  70.8 ± 0.5  +29.1 ± 0.5
SC1=CCC(Cl)C1>>S=C1C=CC(Cl)C1.[H][H]  78.3 ± 0.5  +28.0 ± 0.5
O=C(O)[SiH]1CCCO1>>O=C1O[Si]12CCCO2.[H][H]  57.9 ± 0.6  +24.1 ± 0.6
C#CC(C)(C)C[OH2+]>>C#CC(C)(C)C=[OH+].[H][H]  67.4 ± 0.3  +30.1 ± 0.3
CC(C)(CN)C[OH2+]>>CC(C)(C=[OH+])CN.[H][H]  59.1 ± 0.5  +19.3 ± 0.5
CC(C)(F)C[OH2+]>>CC(C)(F)C=[OH+].[H][H]  65.0 ± 0.4  +26.4 ± 0.4
CCC(C)(C)C[OH2+]>>CCC(C)(C)C=[OH+].[H][H]  62.2 ± 0.3  +22.1 ± 0.3
N=C=CC/N=C(/F)Br>>N#C/C=C/N=C(/F)Br.[H][H]  66.8 ± 0.6  +7.1 ± 0.6
CC(C)(Cl)C[OH2+]>>CC(C)(Cl)C=[OH+].[H][H]  67.8 ± 0.4  +26.6 ± 0.4
CC(C)C[OH2+]>>CC(C)C=[OH+].[H][H]  61.6 ± 0.2  +20.0 ± 0.2
CC(C)([SiH3])C[OH2+]>>CC(C)([SiH3])C=[OH+].[H][H]  60.5 ± 0.4  +11.1 ± 0.4